Lowest calculated barriers found (gas phase, no zero-point energy; relative to separate molecules; products apart, ions in contact; closed-shell steps only; from a machine-learned potential)

**C=C(COC)C(N)=O**
→ C=C(COC)C(=N)O: activation energy 197 ± 2 kJ/mol   ΔE 55 ± 2 kJ/mol
→ C=C(C)C(N)=O.C=O: activation energy 203 ± 2 kJ/mol   ΔE 41 ± 2 kJ/mol
→ COCC1=C(N)OC1: activation energy 261 ± 2 kJ/mol   ΔE 170 ± 2 kJ/mol
→ N/C(O)=C1/CCOC1: activation energy 330 ± 2 kJ/mol   ΔE 33 ± 2 kJ/mol
→ C=CCOC.N=C=O: activation energy 344 ± 2 kJ/mol   ΔE 86 ± 2 kJ/mol
→ C=C1COCC1(N)O: activation energy 368 ± 2 kJ/mol   ΔE 46 ± 2 kJ/mol

---

**C=C1CC1(N)O.C=NCCO**
→ NC1(O)C=C1CCNCCO: activation energy 153 ± 3 kJ/mol   ΔE -71 ± 3 kJ/mol

---

**CSCCOC=O**
→ C=CSC.O=CO: activation energy 221 ± 2 kJ/mol   ΔE 57 ± 2 kJ/mol
→ CSCCO.[C-]#[O+]: activation energy 301 ± 2 kJ/mol   ΔE 47 ± 2 kJ/mol
→ CCSC.O=C=O: activation energy 354 ± 2 kJ/mol   ΔE -80 ± 2 kJ/mol
→ CSC[C@H]1O[C@@H]1O: activation energy 373 ± 9 kJ/mol   ΔE 112 ± 2 kJ/mol
→ CSC(C)OC=O: activation energy 426 ± 2 kJ/mol   ΔE -7 ± 2 kJ/mol

---

**C=CS/C(N)=C(\N)Br**
→ C=CSC(N)=C=[NH2+].[Br-]: activation energy 145 ± 3 kJ/mol   ΔE 108 ± 2 kJ/mol
→ C[C@H]1S[C@@]1(N)C(=N)Br: activation energy 151 ± 2 kJ/mol   ΔE -43 ± 2 kJ/mol
→ C/C=[S+]\C([NH-])=C(/N)Br: activation energy 209 ± 2 kJ/mol   ΔE 164 ± 9 kJ/mol
→ C=C.N=C(Br)C(N)=S: activation energy 215 ± 3 kJ/mol   ΔE 13 ± 2 kJ/mol
→ C=CC(N)(Br)C(N)=S: activation energy 219 ± 9 kJ/mol   ΔE -64 ± 2 kJ/mol
→ C#C.NC(=S)C(N)Br: activation energy 226 ± 2 kJ/mol   ΔE 84 ± 2 kJ/mol

---

**CC(=O)OC(Cl)CCl**
→ CC(=O)Cl.O=CCCl: activation energy 186 ± 2 kJ/mol   ΔE 90 ± 2 kJ/mol
→ CC(=O)O/C=C/Cl.Cl: activation energy 228 ± 2 kJ/mol   ΔE 90 ± 2 kJ/mol
→ CC(=O)O.Cl/C=C/Cl: activation energy 238 ± 2 kJ/mol   ΔE 77 ± 2 kJ/mol
→ CC(=O)O.Cl/C=C\Cl: activation energy 242 ± 2 kJ/mol   ΔE 74 ± 2 kJ/mol
→ C=C=O.OC(Cl)CCl: activation energy 301 ± 2 kJ/mol   ΔE 153 ± 2 kJ/mol
→ C=C(O)OC(Cl)CCl: activation energy 318 ± 2 kJ/mol   ΔE 114 ± 2 kJ/mol

---

**CC#CNC(C)(C)CC**
→ CC=C(C)C.CC=C=N: activation energy 214 ± 3 kJ/mol   ΔE 37 ± 3 kJ/mol
→ C=C(C)CC.CC=C=N: activation energy 215 ± 3 kJ/mol   ΔE 41 ± 3 kJ/mol
→ CCC(C)(C)C1=C(C)N1: activation energy 354 ± 9 kJ/mol   ΔE 111 ± 3 kJ/mol
→ CC.CC#CN=C(C)C: activation energy 395 ± 3 kJ/mol   ΔE 57 ± 3 kJ/mol
→ C.CC#C/N=C(\C)CC: activation energy 395 ± 3 kJ/mol   ΔE 47 ± 3 kJ/mol
→ C.CC#C/N=C(/C)CC: activation energy 410 ± 3 kJ/mol   ΔE 48 ± 3 kJ/mol
→ C=C(C)C.CC(C)=C=N: activation energy 420 ± 3 kJ/mol   ΔE 33 ± 3 kJ/mol

---

**CCC(C)N(NC)[SiH2]CO**
→ CC[C@H](C)N[Si@@H](CO)NC: activation energy 262 ± 3 kJ/mol   ΔE -211 ± 3 kJ/mol
→ CC/C(C)=N/[SiH2]CO.CN: activation energy 318 ± 3 kJ/mol   ΔE -39 ± 3 kJ/mol

---

**C=C(C)C1CC(=O)N1C**
→ C=NC(=O)CC=C(C)C: activation energy 209 ± 3 kJ/mol   ΔE 25 ± 3 kJ/mol
→ C=NC(CC=O)C(=C)C: activation energy 339 ± 3 kJ/mol   ΔE 80 ± 3 kJ/mol
→ C=C(C)C(C=C=O)NC: activation energy 341 ± 3 kJ/mol   ΔE 93 ± 3 kJ/mol

---

**CCC(C)(C)C(S)C(N)=O**
→ CCC(C)(C)C(S)C(=N)O: activation energy 201 ± 3 kJ/mol   ΔE 52 ± 3 kJ/mol
→ C=C(C)CC.N/C(O)=C/S: activation energy 286 ± 3 kJ/mol   ΔE 166 ± 3 kJ/mol
→ CCC(C)C.NC(=O)C=S: activation energy 316 ± 3 kJ/mol   ΔE 98 ± 3 kJ/mol

---

**C=NC/C(CC)=N/SC**
→ C=NCC(=C\C)/N=[SH]\C: activation energy 229 ± 3 kJ/mol   ΔE 178 ± 3 kJ/mol
→ C=NCC(=N)CC.C=S: activation energy 237 ± 3 kJ/mol   ΔE 86 ± 3 kJ/mol
→ C/C=C1\CNCN1SC: activation energy 244 ± 3 kJ/mol   ΔE -18 ± 3 kJ/mol
→ C.C=NC/C(=C/C)N=S: activation energy 332 ± 9 kJ/mol   ΔE 150 ± 9 kJ/mol

---

**CCC(=O)O/C(CC)=C(\C)Br**
→ CC=C=C(C)Br.CCC(=O)O: activation energy 263 ± 3 kJ/mol   ΔE 107 ± 3 kJ/mol

---

**C#CC1(CCC)CN1**
→ C#C[C-](CCC)[NH+]=C: activation energy 192 ± 2 kJ/mol   ΔE 60 ± 2 kJ/mol
→ C=C=C1CN1.C=CC: activation energy 267 ± 2 kJ/mol   ΔE 153 ± 2 kJ/mol
→ C#C/C(CCC)=N\C: activation energy 294 ± 2 kJ/mol   ΔE -51 ± 2 kJ/mol
→ C=C1N2CC12CCC: activation energy 363 ± 2 kJ/mol   ΔE 30 ± 2 kJ/mol
→ C=C1[C@H]2N[C@@]12CCC: activation energy 366 ± 9 kJ/mol   ΔE 72 ± 2 kJ/mol
→ C#C.CCCC1=NC1: activation energy 385 ± 3 kJ/mol   ΔE 131 ± 2 kJ/mol
→ C=C=C(C=N)CCC: activation energy 391 ± 9 kJ/mol   ΔE -71 ± 2 kJ/mol